Lowest calculated barriers found (electronic energies, gas phase; relative to the pair in contact; products in contact; machine-learned potential, ±0.7 kcal/mol)

product, barrier, reaction energy (kcal/mol)

# COC(=O)CCF.C[S-]
CO/C([O-])=C/CF.CS	11.1	10.0
CSC(=O)CCF.C[O-]	34.6	27.8
CO[C-](CCF)OSC	78.2	73.0